Loss of isocyanic acid: 10 computed examples (gas phase, electronic energies; products apart; closed-shell steps only; ±0.02 eV)

barrier, reaction energy in eV
- NC(=O)C=C=CCCO → C=C=CCCO.N=C=O: 3.45, 0.91
- NC(=O)C=C=CCCO → C#CCCCO.N=C=O: 2.78, 0.95
- CP(C)C=C=CC(N)=O → C=C=CP(C)C.N=C=O: 3.22, 0.84
- C=C(C)CC(=S)OC#N → C=C(C)C=C=S.N=C=O: 1.46, -0.26
- NC(=O)OC1=CN1 → N=C=O.OC1=CN1: 2.09, 0.70
- C=C(CCBr)C(N)=O → C=CCCBr.N=C=O: 3.47, 0.84
- C=C=C=C(C)OC=N → C=CC#CC.N=C=O: 2.06, -0.90
- CC=C=CCOC=N → C=C/C=C/C.N=C=O: 2.18, -1.04
- C=C=CC(N)=O → C#CC.N=C=O: 2.57, 0.73
- NC(=O)C=C=CCCl → C#CCCCl.N=C=O: 2.64, 0.80